Isomers, calculated energies in kJ/mol (electronic energies, gas phase; best shapes found; machine-learned potential, ±2 kJ/mol)

isomer,energy
COC1=NC=CCC1,0
COC1=NCCC=C1,8
COC1=NC[C@H]2C[C@@H]12,49
COC1=N[C@H]2C[C@H]2C1,50
COC1=CCCC=N1,53
C=C/N=C(\C=C)OC,94